Loss of ethane: 10 computed examples (gas phase, electronic energies; products apart; closed-shell steps only; ±3 kJ/mol)

barrier, reaction energy in kJ/mol
CCC(F)NCP>>CC.F/C=N/CP  458  91
CCC([SiH3])C(C)(C)CC>>CC.CCC([SiH3])=C(C)C  441  72
CC/C(=C\N)N(N)PC>>CC.CPN(N)[C]C=N  383  208
CCC([SiH3])C(C)(C)CC>>C=C(C)C([SiH3])CC.CC  467  76
CCC(O)(CO)SN(C)C>>CC.CN(C)SC(=O)CO  370  37
CC[C@@H](O)[C@@H](F)CCl>>CC.O=CC(F)CCl  375  74
CC[C@@](C)(S)[C@H](C)Br>>CC.CC(=S)C(C)Br  318  83
C#C[Si](C)(N)CC>>C#C[Si](C)=N.CC  343  212
CCC(O)(CCO)C(C)(C)Cl>>CC.CC(C)(Cl)C(=O)CCO  365  24
CCC(=O)C(C)(C)OCO>>CC.CC1(C)OCOC1=O  291  -15